Lowest calculated barriers found (electronic energies, gas phase; reactants and products apart; closed-shell steps only; machine-learned potential)

**C[C@@H]1C2=C(Cl)C(=S)O[C@H]21**
- C/C=C(\C=O)C(Cl)=C=S: barrier 5.0 ± 0.6 kcal/mol   ΔE = -29.5 ± 0.6 kcal/mol
- C/C=C1\C=C(Cl)C(=S)O1: barrier 54.4 ± 0.7 kcal/mol   ΔE = -54.6 ± 0.6 kcal/mol
- CC1=C2C(Cl)=C(S)OC12: barrier 67.8 ± 0.7 kcal/mol   ΔE = 14.9 ± 0.6 kcal/mol
**N#CC(=S)C(N)(Cl)Cl**
- N#C[C@@]1(Cl)S[C@@]1(N)Cl: barrier 20.7 ± 0.6 kcal/mol   ΔE = 2.9 ± 0.6 kcal/mol
- N#CC1(N)SC1(Cl)Cl: barrier 59.7 ± 0.6 kcal/mol   ΔE = 3.3 ± 0.6 kcal/mol
**CC#COC(F)CC**
- C/C=C\F.CC=C=O: barrier 41.1 ± 0.6 kcal/mol   ΔE = -5.9 ± 0.6 kcal/mol
- C#CC.CCC(=O)F: barrier 63.2 ± 0.6 kcal/mol   ΔE = -15.4 ± 0.6 kcal/mol
- CC#CO/C=C/C.F: barrier 63.6 ± 0.6 kcal/mol   ΔE = 19.2 ± 0.6 kcal/mol
- C/C=C/F.CC#CO: barrier 67.3 ± 0.6 kcal/mol   ΔE = 23.8 ± 0.6 kcal/mol
- CCC(F)C(C)=C=O: barrier 68.9 ± 0.6 kcal/mol   ΔE = -32.5 ± 0.6 kcal/mol
**C1=CCSC=C1.O/C(F)=C(/O)S**
- OC(=S)[C@@](O)(F)[C@@H]1C=CCSC1: barrier 14.4 ± 0.9 kcal/mol   ΔE = -41.2 ± 0.8 kcal/mol
- O=C(F)[C@@](O)(S)[C@H]1C=CSCC1: barrier 15.5 ± 0.8 kcal/mol   ΔE = -44.7 ± 0.8 kcal/mol
- O=C(F)[C@@](O)(S)[C@@H]1C=CCSC1: barrier 21.4 ± 0.8 kcal/mol   ΔE = -41.6 ± 0.8 kcal/mol
- O=C(S)[C@@](O)(F)[C@@H]1CC=CCS1: barrier 22.9 ± 0.8 kcal/mol   ΔE = -43.4 ± 0.8 kcal/mol
- O=C(F)[C@@](O)(S)[C@@H]1CC=CSC1: barrier 24.2 ± 0.8 kcal/mol   ΔE = -43.5 ± 0.8 kcal/mol
- O=C(S)[C@@](O)(F)[C@H]1C=CCSC1: barrier 27.6 ± 0.8 kcal/mol   ΔE = -42.8 ± 0.8 kcal/mol
**CC1(C)[C@@H]2CS[C@H]1N2**
- CC1(C)C=NC1CS: barrier 41.4 ± 0.6 kcal/mol   ΔE = 7.2 ± 0.6 kcal/mol
- CC1(C)C=CSC1N: barrier 76.2 ± 0.6 kcal/mol   ΔE = -17.5 ± 0.6 kcal/mol
**CC[SiH]1COCC(=S)O1**
- CCC[SiH]1OCC(=S)O1: barrier 59.1 ± 0.6 kcal/mol   ΔE = -38.9 ± 0.6 kcal/mol
- CC[Si](=O)COCC=S: barrier 59.6 ± 0.6 kcal/mol   ΔE = 29.7 ± 0.6 kcal/mol
- C=C(S)O[SiH](C=O)CC: barrier 63.6 ± 0.6 kcal/mol   ΔE = 13.0 ± 0.6 kcal/mol
- CC[Si-]1COCC(=[SH+])O1: barrier 69.1 ± 2.1 kcal/mol   ΔE = 53.9 ± 2.1 kcal/mol
- S[C@@]12CC[Si@@H](COC1)O2: barrier 70.4 ± 0.6 kcal/mol   ΔE = -1.0 ± 0.6 kcal/mol
- CC[SiH]1COC(=S)CO1: barrier 73.3 ± 0.7 kcal/mol   ΔE = 0.5 ± 0.6 kcal/mol
- CC[SiH](C)OC(=S)C=O: barrier 78.4 ± 2.1 kcal/mol   ΔE = -10.4 ± 0.6 kcal/mol
**C/C=C\N=S.C1PC2CP12**
- C[C@@H](/C=N\S)P1CP2C[C@H]21: barrier 17.6 ± 2.1 kcal/mol   ΔE = -40.6 ± 2.1 kcal/mol
**C1=CC2SCC=C2N=1**
- C=CC1=[N+]=C=CC1[S-]: barrier 22.6 ± 2.1 kcal/mol   ΔE = 8.8 ± 2.1 kcal/mol
- [C]1CC2SC=CC2=N1: barrier 49.0 ± 2.1 kcal/mol   ΔE = -16.0 ± 2.1 kcal/mol